Calculated reactions, lowest barriers found (gas phase, no zero-point energy; reactants and products apart; closed-shell steps only; machine-learned potential)

Reactant: C=C=CPO.CB(O)P
Product: C=CC=[PH](O)PB(C)O
Barrier: 1.50 ± 0.09 eV
Reaction energy: -1.11 ± 0.03 eV

Reactant: C=C=CPO.CB(O)P
Product: CB(O)PC/C=C\PO
Barrier: 1.53 ± 0.09 eV
Reaction energy: -1.45 ± 0.03 eV

Reactant: C=C=CPO.CB(O)P
Product: CB(P)OC/C=C\PO
Barrier: 2.52 ± 0.03 eV
Reaction energy: -0.97 ± 0.03 eV

Reactant: CCC(N)B1CN=CCN1C
Product: CN1CC=NCB1CCCN
Barrier: 4.27 ± 0.03 eV
Reaction energy: -0.04 ± 0.03 eV

Reactant: CCC(N)B1CN=CCN1C
Product: CC.CN1CC=NCB1C=N
Barrier: 4.42 ± 0.03 eV
Reaction energy: 0.77 ± 0.03 eV

Reactant: C#CN/C(=C/O)NN=C
Product: C#CNC(=N)C=O.C=N
Barrier: 1.86 ± 0.03 eV
Reaction energy: -0.69 ± 0.03 eV

Reactant: C#CN/C(=C/O)NN=C
Product: O/C=C1/N=C=CCNN1
Barrier: 2.05 ± 0.03 eV
Reaction energy: -0.27 ± 0.03 eV

Reactant: C#CN/C(=C/O)NN=C
Product: C#CN1CNN/C1=C\O
Barrier: 2.29 ± 0.03 eV
Reaction energy: -0.13 ± 0.03 eV

Reactant: C#CN/C(=C/O)NN=C
Product: C=NNC1(C=O)NC1=C
Barrier: 2.62 ± 0.03 eV
Reaction energy: -0.43 ± 0.03 eV

Reactant: C#CN/C(=C/O)NN=C
Product: C#CN/C(N)=C/O.C#N
Barrier: 2.78 ± 0.03 eV
Reaction energy: -0.59 ± 0.03 eV

Reactant: C#CN/C(=C/O)NN=C
Product: C=NNC1=NC=CC1O
Barrier: 2.85 ± 0.03 eV
Reaction energy: -1.92 ± 0.03 eV

Reactant: C#CN/C(=C/O)NN=C
Product: C=C/N=C(/C=O)[N-][NH+]=C
Barrier: 2.86 ± 0.03 eV
Reaction energy: -1.09 ± 0.03 eV